[1,3] shift of a group: 12 computed examples (electronic energies, gas phase; closed-shell steps only)

(barrier; kcal/mol)
C=C1OC2=NC1CC2 | C=C1C2CCC(=O)N12 | 28.7 ± 0.6
CNCSC#CF | CNCC(F)=C=S | 33.6 ± 0.5
CCOP(C#COP)SO | CCOP(SO)C(P)=C=O | 41.2 ± 0.7
O=C=C=C1NOC(=O)C1F | N=C1C(=C=O)OC(=O)C1F | 44.7 ± 2.2
C=C(C)CC(C)([O-])OC | C=C(C)OC([CH2-])(C)OC | 55.8 ± 0.5
CCC(C)=C=NCO | C=N/C(O)=C(/C)CC | 58.4 ± 0.6
C#C[C@@]1(C)C[C@@H]1F | CC1=C=CC(F)C1 | 62.2 ± 2.1
CC=C=C(N)N(C)N | C/C=C(C)\C(N)=N\N | 65.5 ± 0.6
CCN(C#COC)CF | CCN=C=C(CF)OC | 71.2 ± 0.6
OCCC#CC(O)=S | OCCC(O)=C=C=S | 71.6 ± 0.6
COC(C)([O-])CCc1ccccc1 | [CH2-]C(C)(OC)OCc1ccccc1 | 85.1 ± 0.6
COC(C)([O-])CC(C)(C)C | [CH2-]C(C)(OC)OC(C)(C)C | 99.5 ± 0.6